Calculated relative energies of isomers, kJ/mol (electronic energies, gas phase; best shapes found; ±3 kJ/mol)

| isomer | energy |
|---|---|
| [N-]=[N+]=NC(=O)c1ncccc1Br | 0 |
| Brc1cccnc1-c1nnno1 | 56 |
| [N-]=[N+]=NC1(Br)C=CC=NC1=C=O | 165 |

---

| isomer | energy |
|---|---|
| O=C(O)C1SC1=O | 0 |
| O=C(O)C1OC1=S | 80 |
| O[C@@]12OC(=S)[C@@H]1O2 | 223 |